Lowest calculated barriers found (gas phase, electronic energies; products apart; closed-shell steps only; from a machine-learned potential)

reaction, reaction energy, barrier (kcal/mol)
OC(CCl)C1(F)CC1 -> CC(=O)C1(F)CC1.Cl | 1.2 ± 0.6 | 55.4 ± 0.6
OC(CCl)C1(F)CC1 -> C=C(O)C1(F)CC1.Cl | 14.4 ± 0.6 | 65.6 ± 0.6
OC(CCl)C1(F)CC1 -> CCC(F)C(=O)CCl | -17.7 ± 0.6 | 68.2 ± 0.6
OC(CCl)C1(F)CC1 -> OCC(Cl)C1(F)CC1 | 2.5 ± 0.6 | 68.7 ± 0.6
OC(CCl)C1(F)CC1 -> C=C[C@@H](F)[C@@H](O)CCl | -5.3 ± 0.6 | 74.8 ± 0.6
OC(CCl)C1(F)CC1 -> FC1(/C=C/Cl)CC1.O | 18.2 ± 0.6 | 75.6 ± 0.6
OC(CCl)C1(F)CC1 -> F.OC(CCl)=C1CC1 | 20.1 ± 0.6 | 77.2 ± 0.6
OC(CCl)C1(F)CC1 -> F.OC(CCl)C1=CC1 | 37.8 ± 0.6 | 84.8 ± 0.6
CN1CCOC(C)(CBr)O1 -> C=NCCOC(C)(O)CBr | -22.5 ± 0.7 | 56.7 ± 0.7
CN1CCOC(C)(CBr)O1 -> C/N=C/COC(C)(O)CBr | -23.4 ± 0.7 | 64.6 ± 2.1
CN1CCOC(C)(CBr)O1 -> C=C(CBr)ON(C)CCO | 15.9 ± 0.7 | 67.1 ± 0.7
CN1CCOC(C)(CBr)O1 -> C/C(=C\Br)OCCN(C)O | 19.8 ± 0.7 | 70.2 ± 0.7
CN1CCOC(C)(CBr)O1 -> C/C(=C/Br)ON(C)CCO | 18.5 ± 0.7 | 70.5 ± 0.7
CN1CCOC(C)(CBr)O1 -> C=CN(C)OC(C)(O)CBr | 7.9 ± 0.7 | 86.4 ± 0.7
C=NC(CC(O)O)OPC -> C/N=C\CC(O)O.CP=O | 11.5 ± 0.7 | 35.1 ± 0.7
C=NC(CC(O)O)OPC -> C=NC(CC=O)OPC.O | 11.1 ± 0.7 | 47.0 ± 0.7
C=NC(CC(O)O)OPC -> CPO[C@@H]1C[C@@H](O)OCN1 | -11.1 ± 0.7 | 50.8 ± 0.7
C=NC(CC(O)O)OPC -> C/N=C\OPC.C=C(O)O | 21.2 ± 0.7 | 63.6 ± 0.7
C=NC(CC(O)O)OPC -> C=NC(/C=C/O)OPC.O | 21.0 ± 0.7 | 74.3 ± 0.7
N=NC1=C(F)C(=S)O1 -> N=NC(=O)C(F)=C=S | -22.5 ± 0.6 | 6.4 ± 0.6
N=NC1=C(F)C(=S)O1 -> N=[N+]=C=C(F)C([O-])=S | 17.4 ± 2.1 | 23.4 ± 0.6
CBC#CC(=O)NNC -> CBC#C/C(O)=N\NC | 8.5 ± 0.6 | 46.4 ± 0.6
CBC#CC(=O)NNC -> C=N.CBC#CC(=N)O | 7.4 ± 0.6 | 56.2 ± 0.6
CBC#CC(=O)NNC -> CBC=C=C=O.CN=N | 44.2 ± 0.6 | 59.2 ± 0.6
CBC#CC(=O)NNC -> CNNC(=O)C1=CB1C | -9.3 ± 0.7 | 65.7 ± 0.6
CBC#CC(=O)NNC -> CB/C=C1\C(=O)NN1C | -4.3 ± 0.6 | 69.8 ± 0.7
O=C1C[C@@H]2CC[C@](CF)(C1)C2 -> C=C(O)CC1(CF)CC=CC1 | 28.6 ± 0.8 | 66.7 ± 0.8
O=C1C[C@@H]2CC[C@](CF)(C1)C2 -> C=C(O)CC1CC=C(CF)C1 | 29.5 ± 0.8 | 67.9 ± 0.8
O=C1C[C@@H]2CC[C@](CF)(C1)C2 -> OC1=C[C@@H]2CC[C@](CF)(C1)C2 | 10.3 ± 0.8 | 70.3 ± 0.8
O=C1C[C@@H]2CC[C@](CF)(C1)C2 -> OC1=C[C@@]2(CF)CC[C@@H](C1)C2 | 10.3 ± 0.8 | 70.7 ± 0.8
O=C1C[C@@H]2CC[C@](CF)(C1)C2 -> C[C@@]1(CF)CC[C@@H](C=C=O)C1 | 24.2 ± 0.8 | 92.2 ± 0.8
O=C1C[C@@H]2CC[C@](CF)(C1)C2 -> CCC1(CF)CC=CC(=O)C1 | 12.8 ± 0.8 | 100.0 ± 0.8